Calculated reaction energies (gas phase, electronic energies; reactants and products apart; closed-shell steps only; ±2 kJ/mol)

reaction, reaction energy (kJ/mol)
OC/C(Cl)=C1/CN1O -> OCC(O)(Cl)C1=NC1 | -169
OC/C(Cl)=C1/CN1O -> O.OC/C(Cl)=C1C=N/1 | -45
COC1(C)OCCC1=S -> C=O.CC1=C(S)CCO1 | 63
COC1(C)OCCC1=S -> C=C1OCCC1=S.CO | 81
COC1(C)OCCC1=S -> C=C(OC)C(=S)CCO | 59
COC1(C)OCCC1=S -> COC1(C)S/C1=C/CO | 86
COC1(C)OCCC1=S -> COC1(C)[OH+]CC=C1[S-] | 207
COC1(C)OCCC1=S -> COCCC(=S)C(C)=O | 14
CCC(C)(C)C(=O)Cl -> C=C.CC(C)=C(O)Cl | 189
CCC(C)(C)C(=O)Cl -> CCC(C)(C)Cl.[C-]#[O+] | 36
CCC(C)(C)C(=O)Cl -> CC=C(C)C.O[C]Cl | 322
CCC(C)(C)C(=O)Cl -> CC(C)(C=O)CCCl | 53
CCC(C)(C)C(=O)Cl -> CC(C)=C=O.CCCl | 151
CCC(C)(C)C(=O)Cl -> CCC(C)=C=O.CCl | 158
CCC1=N[SH+][BH2-]C1 -> CCC1=NSBC1.[H][H] | -20
CCC1=N[SH+][BH2-]C1 -> CCC1C[BH-]=[SH]#[N+]1 | 136
CCC1=N[SH+][BH2-]C1 -> CC[N+]#CC[BH2-]S | 40
CCC1=N[SH+][BH2-]C1 -> C/C=C1\C[BH2-][SH+]N1 | 43
CCC1=N[SH+][BH2-]C1 -> CCC1=C[BH2-][SH+]N1 | 36
B/C(=C\OC)C(=N)CN -> B[C@]1(COC)C(=N)[C@@H]1N | 110
B/C(=C\OC)C(=N)CN -> B=C(COC)C(=N)CN | 110
B/C(=C\OC)C(=N)CN -> BC(=C\OC)/C(N)=C\N | 15
B/C(=C\OC)C(=N)CN -> B/C(C#N)=C\OC.CN | 28
B/C(=C\OC)C(=N)CN -> B/C=C\OC.N#CCN | 41
NNC(Cl)(NS)OF -> NNC(F)(NS)OCl | -179
NNC(Cl)(NS)OF -> Cl.N/N=C(\NS)OF | 55
C[C@H]1N[C@H]1P.N=C1OCNO1 -> C[C@@H]1[C@H](P)N1C(=N)ONCO | -50
C[C@H]1N[C@H]1P.N=C1OCNO1 -> C[C@H]1N[C@H]1PN[C@H]1OCNO1 | -75
CC(Br)=C=CS.O=C(Br)PNO -> Br.CC(Br)=C=CSC(=O)PNO | -14
OC1OCNP1 -> O=CPNCO | 23
OC1OCNP1 -> C1=PNCO1.O | 65
OC1OCNP1 -> O/C=P/NCO | 56
OC1OCNP1 -> O/C=P\NCO | 33
OC1OCNP1 -> C=NPC(O)O | 57
CN[C@H]1C(=S)[C@]1(C)F -> C/[NH+]=C/C([S-])=C(/C)F | -109
CN[C@H]1C(=S)[C@]1(C)F -> CN[C@]12S[C@H]1[C@]2(C)F | 1
CN[C@H]1C(=S)[C@]1(C)F -> CNC1=C(C)C1=S.F | -28
C/N=C(\N)[C@H]1C[C@H]1NC -> CN/C(N)=C1\CC1NC | 92
C/N=C(\N)[C@H]1C[C@H]1NC -> C/N=C1/[C@H]2C[C@H]2N1C.N | 131
C/N=C(\N)[C@H]1C[C@H]1NC -> CN=C=C1CC1NC.N | 198
C/C(CN)=C(/C)CCF -> C=C/C(C)=C(\C)CN.F | 42
C/C(CN)=C(/C)CCF -> C=C(C)C(=C)CN.CF | 93